Calculated reactions, lowest barriers found (electronic energies, gas phase; relative to the pair in contact; products in contact; closed-shell steps only; from a machine-learned potential)

From Cc1ccc(C2=CC(=O)C=CC2=O)cc1.[Br-]

| product | reaction energy (kJ/mol) | barrier (kJ/mol) | kind |
|---|---|---|---|
| Cc1ccc(/C(Br)=C/C([O-])=C\C=C=O)cc1 | 267 ± 5 | 330 ± 10 |  |


From O=C1C=CC(=O)C(CCl)=C1.[Br-]

| product | reaction energy (kJ/mol) | barrier (kJ/mol) | kind |
|---|---|---|---|
| O=C1C=CC(=O)C(CBr)=C1.[Cl-] | 21 ± 3 | 65 ± 3 | substitution at carbon |
| C=C=CC(=O)/C=C\C(=O)Br.[Cl-] | 173 ± 3 | 267 ± 4 |  |
| O=C1C=[C-]C(O)(Br)C(CCl)=C1 | 233 ± 3 | 285 ± 3 | addition |
| O=C=C/C(CCl)=C([O-])\C=C\Br | 215 ± 3 | 288 ± 4 |  |


From C=CCC1=CC(=O)C=CC1=O.[Br-]

| product | reaction energy (kJ/mol) | barrier (kJ/mol) | kind |
|---|---|---|---|
| [CH2-]C(Br)CC1=CC(=O)C=CC1=O | 170 ± 10 | 184 ± 10 | addition |
| C=C[CH2-].O=C1C=CC(=O)C(Br)=C1 | 187 ± 5 | 223 ± 5 | substitution at carbon |
| C=C[C@@H](Br)[C@@H]1C=C([O-])C=CC1=O | 129 ± 4 | 243 ± 4 | addition |
| C=CCC(=C=O)/C=C([O-])\C=C/Br | 270 ± 4 | 344 ± 10 |  |
| C=CCBr.O=C1C=C=C([O-])C=C1 | 291 ± 4 | 395 ± 4 | substitution at carbon |